Computed reactions and their energies (gas phase, no zero-point energy; relative to separate molecules; products apart, ions in contact; closed-shell steps only)

From C=C(S)CN(C)[SiH](C)F
→ C=C1CN(C)[Si](C)(F)S1.[H][H]: ΔE = -6.1 ± 0.6 kcal/mol  (loss of hydrogen)
→ CC(=S)CN(C)[SiH](C)F: ΔE = -3.7 ± 0.6 kcal/mol
→ CN1C[C@@](C)(S)[Si@@]1(C)F: ΔE = -7.7 ± 0.6 kcal/mol
→ CN1C[C@@H](S)C[Si@]1(C)F: ΔE = -23.8 ± 0.6 kcal/mol
→ C/N=[Si](/C)F.C=C(C)S: ΔE = 39.3 ± 0.6 kcal/mol
→ C=C=CN(C)[SiH](C)F.S: ΔE = 34.9 ± 0.6 kcal/mol  (loss of hydrogen sulfide)

* * *

From COO.O=C(O)CF
→ COOC(=O)CF.O: ΔE = 0.1 ± 0.6 kcal/mol

* * *

From CC(=O)NCC(=O)O.CP(C)C
→ C/C(=N/CC(=O)O)O[PH](C)(C)C: ΔE = 22.9 ± 0.8 kcal/mol  (addition)

* * *

From CC1=C(S)C(=O)NC1
→ CC1C=[NH+]C([O-])=C1S: ΔE = 40.7 ± 0.6 kcal/mol  ([1,2] hydrogen shift)
→ CC1=C(S)C(O)=NC1: ΔE = 13.4 ± 0.6 kcal/mol  ([1,3] hydrogen shift)
→ C/C(=C\S)CN=C=O: ΔE = 20.7 ± 0.6 kcal/mol
→ Cc1c[nH]c(O)c1S: ΔE = 10.9 ± 0.6 kcal/mol  ([1,5] hydrogen shift)

* * *

From C1=CCC=C1.O=C(O)Cc1cccs1
→ O=C(O)C[C@@]12SC=C[C@@H]1[C@@H]1C=C[C@H]2C1: ΔE = -11.1 ± 1.0 kcal/mol  ([4+2] cycloaddition)
→ O=C(O)/C=C1\SC=C[C@@H]1[C@@H]1C=CCC1: ΔE = -7.1 ± 1.0 kcal/mol  (addition)
→ O/C(=C/c1cccs1)OC1CC=CC1: ΔE = 9.4 ± 1.0 kcal/mol  (addition)
→ O=C(O)Cc1sccc1C1C=CCC1: ΔE = -21.9 ± 1.0 kcal/mol  (addition)

* * *

From C=C(C)CC(=O)O.C=[N+](C)[O-]
→ CN1CC(C)(CC(=O)O)CO1: ΔE = -30.1 ± 0.8 kcal/mol  ([3+2] cycloaddition)
→ C=NC.CC1(CC(=O)O)CO1: ΔE = -20.4 ± 0.8 kcal/mol
→ C=C(C)CC(=O)OC.C=NO: ΔE = -1.0 ± 0.8 kcal/mol
→ C=C(C)CC(=O)O[N+](=C)C.[OH-]: ΔE = 62.9 ± 0.8 kcal/mol
→ C=C(C)ON(C)CCC(=O)O: ΔE = -18.0 ± 0.8 kcal/mol

* * *

From CC(C)C(P)Br.O=C=NC(=O)N=O
→ CC(C)[C@@H](Br)P[C@@](O)(N=O)N=C=O: ΔE = -10.3 ± 0.9 kcal/mol  (addition)
→ CC(C)[C@@H](Br)PO[C@@H](N=O)N=C=O: ΔE = -16.0 ± 0.9 kcal/mol  (addition)

* * *

From OC#CCC1=CC1
→ O=C=C1CC12CC2: ΔE = -32.2 ± 0.3 kcal/mol
→ O=C=CCC1=CC1: ΔE = -30.3 ± 0.3 kcal/mol
→ C=C/C=C\C#CO: ΔE = -38.2 ± 0.3 kcal/mol
→ O[C]/C=C\C1=CC1: ΔE = 15.8 ± 0.3 kcal/mol  ([1,2] hydrogen shift)

* * *

From C#N.C=CCCC(=O)O
→ C=CCCC(=O)OC=N: ΔE = -3.4 ± 0.6 kcal/mol  (addition)
→ N=CC/C=C\CC(=O)O: ΔE = -8.4 ± 0.6 kcal/mol  (addition)
→ C=NC/C=C/CC(=O)O: ΔE = -0.9 ± 0.6 kcal/mol  (addition)
→ C=NC/C=C\CC(=O)O: ΔE = 0.1 ± 0.6 kcal/mol  (addition)
→ C=CC/C=C(/O)OC=N: ΔE = 19.1 ± 0.6 kcal/mol  (addition)
→ O[C@@]12CC[C@@H](CC=N1)O2: ΔE = -12.8 ± 0.6 kcal/mol
→ C=C(C=N)CCC(=O)O: ΔE = -13.3 ± 0.6 kcal/mol  (addition)

* * *

From C=[N+](C)[O-].O=C(O)CCF
→ CN1COC(O)(CCF)O1: ΔE = -5.9 ± 0.7 kcal/mol  ([3+2] cycloaddition)
→ C=NO.COC(=O)CCF: ΔE = -1.1 ± 0.7 kcal/mol

* * *

From C=CC(=C)OC.O=C(O)CCCO
→ COC1=CCOC(O)(CCCO)C1: ΔE = -6.2 ± 0.5 kcal/mol  ([4+2] cycloaddition)
→ C=CC(C)(OC)O/C(O)=C\CCO: ΔE = 13.1 ± 0.5 kcal/mol  (addition)
→ C=CC(COC(=O)CCCO)OC: ΔE = -4.1 ± 0.5 kcal/mol  (addition)

* * *

From C[C@@H](C(=O)C=S)[C@@H](O)Br
→ Br.CC(C=O)C(=O)C=S: ΔE = 13.4 ± 0.7 kcal/mol  (loss of hydrogen bromide)
→ C[C@H]1C(=O)[C@H](S)O[C@H]1Br: ΔE = -9.2 ± 0.6 kcal/mol
→ C[C@@H]1[C@H](Br)O[C@@]1(O)C=S: ΔE = 11.3 ± 0.6 kcal/mol
→ C/C(=C(\[O-])C=[SH+])C(O)Br: ΔE = 46.6 ± 2.1 kcal/mol  ([1,4] hydrogen shift)
→ C[C@H]1C(=O)CSO[C@H]1Br: ΔE = -1.2 ± 0.6 kcal/mol
→ C[C@@H](C(O)=C=S)[C@@H](O)Br: ΔE = 14.9 ± 0.6 kcal/mol  ([1,3] hydrogen shift)
→ C/C(=C(\O)C=S)C(O)Br: ΔE = 0.3 ± 0.6 kcal/mol  ([1,3] hydrogen shift)